Computed activation energies (gas phase, electronic energies; closed-shell steps only; machine-learned potential)

product, barrier (kJ/mol)

Reactions of O=C[C@H]1C[C@@H]2CC(=S)[C@@]21Cl
C=C(S)[C@@]1(Cl)C=C[C@@H]1C=O	200 ± 9
O=CC1=C(Cl)C(CC=S)C1	257 ± 9
O/C=C1\C[C@@H]2CC(=S)[C@]12Cl	294 ± 3
O/C=C1/C[C@]23C[C@@]2(S)[C@]13Cl	338 ± 5

Reactions of C=C[C@H]1C[C@@H](F)C1=C=S
FC1C#CSC/C=C/C1	90 ± 3
C=C=CCC(F)C#CS	223 ± 3
C=CC1C=CC1=C=S.F	259 ± 3
F[C@@H]1C[C@@H]2C=CC(S)=C21	262 ± 3
F[C@@H]1CC2=CCS[C][C@@H]21	280 ± 9

Reactions of C#CN/C=C(\C)C(C)N
C[C@H](N)[C@]1(C)C=[C-][NH+]=C1	208 ± 3

Reactions of CCSS/C(C)=C(/C)CN
CC(=S)/C(C)=C/N.CCS	191 ± 3

Reactions of C[C@H]1CC[C@H](C)[C@H](CCl)C1
C=C1C[C@@H](C)CC[C@@H]1C.Cl	264 ± 3

Reactions of C=C(N)C(C)(C#N)CC
CCC(C)(C#N)C(C)=N	261 ± 3
C=C=N.CCC(C)=C=N	293 ± 3
CC/C(C)=C(/N)CC#N	315 ± 9
C#CN.CCC(C)=C=N	367 ± 3
C=C(N)C1(C)[C]NCC1	381 ± 3

Reactions of N[Si@H]1NN2C[C@@]1(O)P2
CN1N[SiH](N)C(=O)P1	326 ± 2

Reactions of CC(O)(CO)CS
C/C(=C\S)CO.O	283 ± 2
CC1(O)CSC1.O	292 ± 2
C/C(=C/S)CO.O	295 ± 2
CC(=O)CO.[CH2-][SH2+]	316 ± 2
C=C(CO)CS.O	316 ± 2
CC(=O)CCO.S	340 ± 2
C.O=C(CO)CS	363 ± 2
CC(=O)CO.CS	373 ± 2
C=O.CC(O)CS	438 ± 2

Reactions of C=CC(=C)SN
NSC1=CCC1	180 ± 2
C=C1CCNS1	259 ± 2

Reactions of N#C/C=C\[O-]
O=CC1[C-]=N1	272 ± 2
N#CC#C[O-].[H][H]	315 ± 1
[CH-]=COC#N	324 ± 2
C=C=O.[C-]#N	345 ± 2
N=C=C=C[O-]	448 ± 3

Reactions of C=NC(C)(OC(C)=O)C(=C)S
C=C(S)/C(C)=N\COC(C)=O	130 ± 3
CC(=O)OC1(C)NCCC1=S	150 ± 3
C=NC(C)(OC(C)=[OH+])C(=C)[S-]	157 ± 3
C=N/C(C)=C(/S)COC(C)=O	172 ± 3
C=NC(C)(O)C(=C)SC(C)=O	203 ± 3
C=N[C@]1(C)OC(=C)O[C@@]1(C)S	240 ± 3
C#CS.C/N=C(\C)OC(C)=O	288 ± 3

Reactions of CCC1=CBC(C)(OC)O1
CCC1=CB(OC)C(C)O1	59 ± 3
CCC1=C[BH2-]CC(OC)=[O+]1	191 ± 3
CCC(=O)/C=B\C(C)OC	207 ± 3
CCC12C[BH-]3[O+](C1)C3(C)O2	344 ± 3